Loss of hydrogen sulfide, calculated (gas phase, electronic energies; products apart; closed-shell steps only; from a machine-learned potential)

reaction energy, barrier in eV
CC1=CCC1(O)S>>CC1=CCC1=O.S  +0.25 ± 0.02  1.88 ± 0.02
C=NC#C[C@H](Cl)[C@H](C)CS>>C=NC#CC(Cl)C(=C)C.S  +0.91 ± 0.03  3.36 ± 0.03
NOC1=NC(S)CNC1>>NOC1=NC=CNC1.S  +0.64 ± 0.03  2.71 ± 0.09
SC1COCCO1>>C1=COCCO1.S  +0.77 ± 0.02  3.16 ± 0.09
CP/C=C(\C)S>>C=C=CPC.S  +1.48 ± 0.02  3.56 ± 0.02
N[C@H]1C[C@@]1(N)S>>C=C(N)C=N.S  +0.15 ± 0.02  2.35 ± 0.02
C=C1C[C@H](S)[C@]1(C)O>>C=C1C=CC1(C)O.S  +1.21 ± 0.02  3.43 ± 0.03
CCC/C(S)=N/N>>CCCC#[N+][NH-].S  +2.02 ± 0.02  2.40 ± 0.02
CCSCCS>>C=CSCC.S  +0.85 ± 0.02  3.19 ± 0.02
C[Si@H](O)[C@@H](N)S>>C[SiH](O)C=N.S  +0.81 ± 0.02  1.77 ± 0.02